[R]CN(C)C(C)=O ([1,3] shift of a group): calculated barriers against R (gas phase, no zero-point energy; closed-shell steps only; lowest routes found; machine-learned potential, ±2 kJ/mol)

R = amino: CC(=O)N(C)CN → C/N=C(\C)OCN

| R | barrier (kJ/mol) | reaction energy (kJ/mol) |
|---|---|---|
| H | 302 | +72 |
| acetyl | 302 | +81 |
| trimethylsilyl | 284 | +77 |
| chloro | 319 | +81 |
| hydroxymethyl | 307 | +74 |
| fluoro | 318 | +78 |
| trifluoromethyl | 303 | +74 |
| methyl | 297 | +68 |
| hydroxy | 277 | +58 |
| amino | 234 | +56 |
| chloromethyl | 301 | +76 |
| mercapto | 293 | +75 |